Loss of hydrogen chloride, calculated reaction energy and barrier (electronic energies, gas phase; products apart; closed-shell steps only; ±3 kJ/mol)

reaction energy, barrier in kJ/mol
- CC[C@]1(Cl)[C@H]2C[C@@H]1NO2 → C/C=C1\[C@H]2C[C@@H]1NO2.Cl: 99, 262
- CN[C@H]1CON1[C@@H](C)Cl → C=CN1OCC1NC.Cl: 89, 120
- COC(O)(Cl)CSC(C)C → CO/C(O)=C\SC(C)C.Cl: 99, 152
- CCC(Cl)/C(F)=C\O → CC/C=C(/F)C=O.Cl: 31, 115
- C=C(C)S[C@H](N)O[C@@H](N)Cl → C=C(C)SC(N)OC=N.Cl: 50, 63
- CNN=C=C(C)C(O)Cl → CNN=C=C(C)C=O.Cl: 25, 97
- COC(S)CCl → C=C(S)OC.Cl: 67, 274
- CC1CC(F)=C(Cl)CN1C → CC1CC(F)=C=CN1C.Cl: 201, 413
- CCC(CCl)C(=O)CO → C=C(CC)C(=O)CO.Cl: 63, 252
- CN(O)CC(=O)SCCCCl → C=CCSC(=O)CN(C)O.Cl: 82, 267
- CC1=NC(Cl)(C#N)N=CC1 → Cc1ccnc(C#N)n1.Cl: -76, 102
- CC[C@](Cl)(CN)[C@@H](C)CS → CC/C(=C\N)C(C)CS.Cl: 57, 200